Addition, calculated reaction energy and barrier (gas phase, no zero-point energy; relative to separate molecules; closed-shell steps only; machine-learned potential)

reaction energy, barrier in kcal/mol
C=C=CCO.CS>>CSC/C=C\CO  -34 ± 1  40 ± 2
C=C=CS(C)=O.O>>[CH2-]/C(O)=C/[S+](C)O  -7 ± 1  20 ± 1
C=C=Cc1ccccc1.[SiH4]>>C=C([SiH3])/C=C1\C=CC=CC1  -9 ± 1  63 ± 1
C=C1N[SiH]1C.C=N/N=C/CO>>C[SiH]1N=C1CCN/N=C/CO  -25 ± 1  22 ± 1
C=C=CCl.O=CO>>OC(O)CC#CCl  +2 ± 1  43 ± 1
C#CC=C=C.Nc1ccccc1>>C=CC=C=CC1C=CC(=N)C=C1  -14 ± 1  40 ± 1
C=C=CC(F)(F)F.O=P(O)(O)O>>C=C(CC(F)(F)F)OP(=O)(O)O  -29 ± 1  47 ± 1
C#N.C=C=CC(=O)O>>N=CCC#CC(=O)O  -4 ± 1  37 ± 1
C=C=CN(C)C.CO>>C=CC(OC)N(C)C  -29 ± 1  31 ± 1
C=C=CC=O.Nc1ccccc1>>N[C@H]1C=C[C@H](C=C=CC=O)C=C1  +17 ± 1  81 ± 1
C=C=COc1ccccc1.S>>C/C(S)=C\Oc1ccccc1  -40 ± 1  49 ± 1
C=C=CO.NO>>C/C(=C\O)ON  -32 ± 1  47 ± 1
C=C=C.O=P(O)(O)O>>C=C(C)OP(=O)(O)O  -29 ± 1  27 ± 1
C=C=C.C=CC=C>>C#CCC(C)C=C  -22 ± 1  37 ± 1